Loss of acetaldehyde, calculated (gas phase, electronic energies; products apart; closed-shell steps only; machine-learned potential)

barrier, reaction energy in kcal/mol
C=C=C=C(C)C(C)(C)OCC → C=C=CC(C)=C(C)C.CC=O: 46.3 ± 0.4, -1.7 ± 0.5
CC(F)OCCF → CC=O.FCCF: 79.8 ± 0.5, 15.6 ± 0.5
C=C(O)[C@@H](CF)[C@@H](C)OC → CC/C(O)=C\CF.CC=O: 82.4 ± 0.7, 1.3 ± 0.7
C[C@@H](O)[C@@H](C)CC#CS → CC=O.CCCC#CS: 91.8 ± 0.6, 14.6 ± 0.6
CCOP(C#CF)OCC → CC=O.CCOP=C=CF: 37.2 ± 0.7, 14.8 ± 0.7
C=C=CCOCC → C=CC=C.CC=O: 44.9 ± 0.3, -10.3 ± 0.3
C=C(C(C)=C=N)C(C)O → C=CC(C)=C=N.CC=O: 90.0 ± 0.6, 15.2 ± 0.6
CCON(C)C(=S)CC → CC/C(S)=N/C.CC=O: 42.3 ± 0.6, -19.3 ± 0.6
CC(Cl)OC=C=C=S → CC=O.S=C=C=CCl: 52.5 ± 0.6, 16.8 ± 0.6
CS[C@@H](F)O[C@H](C)O → CC=O.CSC(O)F: 47.5 ± 0.6, 11.6 ± 0.6